Reactions found by calculation (gas phase, no zero-point energy)

C[C@@H:1]1C=C(Cl)[C@@H:2]1C>>C/[CH:1]=C/C(Cl)=[CH:2]\C
broken C1–C2
energy change -0.41 ± 0.02 eV, activation energy 1.57 ± 0.02 eV

C[C@@H:1]1C=C(Cl)[C@@H:2]1C>>C/[CH:1]=C\C(Cl)=[CH:2]\C
broken C1–C2
energy change -0.31 ± 0.02 eV, activation energy 1.58 ± 0.02 eV

C[C@@H:1]1C=[C:2]([Cl:3])[C@@H:4]1C>>C[C@@H:1]1C=[C:2]1[C@@H:4](C)[Cl:3]
broken C1–C4, C2–Cl3; formed C1–C2, Cl3–C4
energy change 1.07 ± 0.02 eV, activation energy 3.44 ± 0.02 eV

C[C@@H]1[CH:1]=[C:2](Cl)[C@@H:3]1C>>C[C@@H]1[C@H:1]2[C@H:2](Cl)[C@@:3]12C
broken C3–H4; formed C1–C3, C2–H4
energy change 0.74 ± 0.02 eV, activation energy 3.55 ± 0.02 eV

C[C@H]1[C@@H]([CH3:3])[C:2](Cl)=[CH:1]1>>C[C@H]1[C@@H]2[C@:2](Cl)([CH2:1]1)[CH2:3]2
broken C3–H4; formed C1–H4, C2–C3
energy change 0.33 ± 0.02 eV, activation energy 3.59 ± 0.09 eV

C[C@@H]1[C@H]([CH3:1])[CH:2]=[C:3]1Cl>>C[C@@H]1[C@@H]2[CH2:1][C@@H:2]2[C@H:3]1Cl
broken C1–H4; formed C1–C2, C3–H4
energy change 0.30 ± 0.02 eV, activation energy 3.65 ± 0.02 eV